Calculated reactions, lowest barriers found (gas phase, electronic energies; reactants and products apart; closed-shell steps only; ±3 kJ/mol)

Start: CCC1=CCNCC1(O)F

| product | barrier (kJ/mol) | reaction energy (kJ/mol) |
|---|---|---|
| CCC1=CCNCC1=O.F | 164 | 25 |
| CCC1=C(O)CNC=C1.F | 238 | 54 |
| CC[C@]12CCNC[C@@]1(F)O2 | 279 | 48 |
| CCC1=C(F)CNC=C1.O | 324 | 65 |
| C=C[C@H](CC)[C@@](O)(F)C=N | 358 | 51 |
| CC/C(=C/CNC)C(=O)F | 384 | 18 |

Start: C=CC1(C=C)CCC1(O)N=C

| product | barrier (kJ/mol) | reaction energy (kJ/mol) |
|---|---|---|
| C=C/C1=C\CC/N=C(\O)CC1 | 106 | -54 |
| C=C/C(=C\C)CCC(=O)N=C | 126 | -98 |
| C=C=C(C=C)CC/C(O)=N/C | 187 | -21 |
| C=CC(C=C)CCC(=O)N=C | 279 | -69 |
| C=C[C@]12CCO[C@@]1(N=C)CC2 | 299 | -49 |
| C#C.C=NC1(O)CC/C1=C\C | 302 | 162 |
| C=CC(C=C)(CC)C(=O)N=C | 306 | -64 |

Start: CC1OC(=O)SC1=O

| product | barrier (kJ/mol) | reaction energy (kJ/mol) |
|---|---|---|
| CC1OC1=S.O=C=O | 213 | 117 |
| C=CC(=O)SC(=O)O | 306 | 76 |
| Cc1oc(=O)sc1O | 335 | 68 |

Start: C=CO/N=C(\C)C(S)OC

| product | barrier (kJ/mol) | reaction energy (kJ/mol) |
|---|---|---|
| C=CON[C@]1(C)S[C@@H]1OC | 129 | 34 |
| C=CO/N=C(\C)C=S.CO | 169 | 50 |

Start: C=C(C)/N=C\Br.NNC(=O)Br

| product | barrier (kJ/mol) | reaction energy (kJ/mol) |
|---|---|---|
| CC(C)(/N=C\Br)N(N)C(=O)Br | 163 | -66 |
| CC1=N[C@H](Br)O[C@](Br)(NN)C1 | 195 | -61 |
| CC(CO/C(Br)=N\N)/N=C\Br | 224 | 21 |

Start: CCC1(N)CCOCS1

| product | barrier (kJ/mol) | reaction energy (kJ/mol) |
|---|---|---|
| CCC(=N)CCOCS | 189 | 56 |
| C=CC(N)(CC)SCO | 333 | 59 |
| C=C.[NH3+][C-]1CCOCS1 | 371 | 370 |

Start: C[SiH2]CC(C)(F)OO

| product | barrier (kJ/mol) | reaction energy (kJ/mol) |
|---|---|---|
| C=C(C)OO.C[SiH2]F | 112 | -51 |
| C[Si@H]1C[C@@](C)(F)OO1.[H][H] | 170 | -38 |
| C[SiH2]/C=C(/C)F.OO | 275 | 107 |
| C=C(C[SiH2]C)OO.F | 288 | 91 |
| C=C(F)C[SiH2]C.OO | 292 | 120 |

Start: C=C([C@@H](C#N)N=O)[C@H](C)CC

| product | barrier (kJ/mol) | reaction energy (kJ/mol) |
|---|---|---|
| C=C(/C(C#N)=N/O)C(C)CC | 260 | -89 |
| C#CC(C)CC.N=C=CN=O | 306 | 224 |
| CC[C@@H](C)C1=CN[C][C@H]1N=O | 392 | 142 |